Isomers by computed energy, kJ/mol (electronic energies, gas phase; best shapes found)

isomer,energy
C=C1C/C(=C/C)C(=O)N1C,0
CNC(=O)C1=CC=CC1C,5 ± 3
C=C1CC(=C/C)/C(=N/C)O1,104 ± 3
C#CC/C(=C/C)C(=O)NC,157 ± 3
C#CCC(=C/C)/C(O)=N\C,210 ± 3
C/C=C(\C(=O)NC)C1C=C1,239 ± 3
C#CCC1(CC)C(=O)N1C,286 ± 3
C/C=C1/C=C=COC1NC,339 ± 3

---

isomer,energy
C=C(C)C(CC=O)Cc1ccco1,0
C=CCC(CC=O)Cc1ccco1,5 ± 2
O=CCC(Cc1ccco1)C1CC1,28 ± 2
O=C[C@@H]1[C@@H](C2CC2)C[C@]12C=CCO2,117 ± 2

---

isomer,energy
O=C=C1CCOC1=O,0
O=C=C1[C@@H](O)[C@@H]1C=O,204 ± 1
O=C=C1C(=O)C1CO,224 ± 1
O=C1OCC2C(O)=C12,241 ± 1
O=C1C2=C(O)OCC12,258 ± 1

---

isomer,energy
CCN=C=C[C@@H]1O[C@@H]1C,0
CCN=C=C=CC(C)O,7 ± 3
C/C=N\[C]/C=C/C(C)O,38 ± 3
CCNC#C[C@@H]1O[C@@H]1C,57 ± 3